Calculated start, saddle point and product (gas phase, no zero-point energy; ±0.7 kcal/mol)

CCC(S)(CC)C(=O)CCl → CCC1(CC)SC1(O)CCl

Reactant (Å):
C 0.339 -2.269 -0.659
C 0.487 -0.768 -0.875
C -0.505 0.089 -0.072
S -2.160 -0.181 -0.827
C -0.538 -0.261 1.415
C 0.817 -0.132 2.102
C -0.254 1.591 -0.261
O -0.450 2.378 0.631
C 0.225 2.032 -1.637
Cl 0.210 3.785 -1.821
H 1.023 -2.807 -1.313
H -0.673 -2.601 -0.883
H 0.567 -2.551 0.367
H 1.498 -0.458 -0.603
H 0.371 -0.549 -1.938
H -2.829 0.589 0.040
H -1.254 0.400 1.901
H -0.920 -1.277 1.513
H 1.552 -0.817 1.683
H 0.720 -0.362 3.162
H 1.203 0.883 2.018
H 1.245 1.685 -1.791
H -0.411 1.598 -2.405

Transition state (Å), 35.9 kcal/mol above it:
C 0.050 -2.317 -0.895
C 0.224 -0.814 -1.062
C -0.668 -0.001 -0.120
S -2.447 -0.107 -0.575
C -0.453 -0.356 1.366
C 0.980 -0.194 1.860
C -0.526 1.464 -0.311
O -1.339 2.251 0.271
C 0.585 2.057 -1.099
Cl 0.538 3.810 -1.238
H 0.604 -2.846 -1.668
H -1.002 -2.584 -0.978
H 0.418 -2.661 0.071
H 1.277 -0.556 -0.909
H -0.035 -0.545 -2.088
H -2.150 1.597 0.410
H -1.129 0.258 1.961
H -0.795 -1.382 1.484
H 1.671 -0.843 1.324
H 1.045 -0.445 2.917
H 1.330 0.835 1.753
H 1.528 1.763 -0.636
H 0.556 1.618 -2.094

Product (Å), at +5.4 kcal/mol:
C 0.079 -2.340 -0.980
C 0.451 -0.865 -0.997
C -0.421 -0.024 -0.082
S -2.028 0.494 -0.838
C -0.482 -0.484 1.360
C 0.883 -0.422 2.036
C -0.572 1.444 -0.327
O -0.713 2.294 0.768
C 0.242 2.139 -1.381
Cl -0.637 3.523 -2.072
H 0.646 -2.883 -1.736
H -0.981 -2.468 -1.198
H 0.286 -2.802 -0.016
H 1.496 -0.740 -0.700
H 0.360 -0.496 -2.017
H -1.602 2.189 1.114
H -1.190 0.135 1.906
H -0.877 -1.500 1.388
H 1.599 -1.091 1.561
H 0.801 -0.713 3.082
H 1.282 0.592 1.999
H 1.146 2.537 -0.923
H 0.494 1.481 -2.200

Changing bonds at start, saddle and product (Å; atoms numbered as listed): S4–H16 1.34, 1.99, 2.62; S4–C7 2.66, 2.49, 1.81; O8–H16 3.03, 1.05, 0.96


C[C@@H]1P[C@](C)([SiH3])O[C@@H]1C → C[C@@H]1P[C@@H](C)[SiH2]O[C@@H]1C

Reactant (Å):
C -2.075 0.140 0.596
C -1.106 0.383 -0.547
O -0.063 1.271 -0.140
C 1.181 0.622 0.230
C 2.275 1.179 -0.677
Si 1.478 1.049 2.045
P 1.015 -1.211 -0.057
C -0.459 -0.878 -1.126
C -1.395 -2.069 -1.283
H -2.380 1.100 1.007
H -2.965 -0.383 0.248
H -1.618 -0.442 1.396
H -1.634 0.912 -1.344
H 2.284 2.267 -0.622
H 2.098 0.893 -1.717
H 3.255 0.803 -0.382
H 0.337 0.574 2.849
H 1.617 2.513 2.176
H 2.717 0.401 2.531
H 0.281 -1.530 1.114
H -0.047 -0.615 -2.104
H -0.894 -2.887 -1.798
H -2.275 -1.796 -1.866
H -1.732 -2.437 -0.316

Transition state (Å), 54.8 kcal/mol above it:
C -2.090 -0.063 0.975
C -1.223 0.466 -0.159
O -0.316 1.465 0.247
C 1.688 0.307 0.168
C 2.688 0.753 -0.830
Si 0.943 1.301 1.499
P 0.994 -1.361 -0.057
C -0.493 -0.642 -0.962
C -1.413 -1.765 -1.431
H -2.498 0.781 1.529
H -2.919 -0.645 0.576
H -1.534 -0.683 1.675
H -1.895 0.939 -0.887
H 2.801 1.834 -0.857
H 2.466 0.364 -1.825
H 3.645 0.307 -0.539
H 0.088 0.764 2.581
H 1.294 2.730 1.563
H 2.293 0.753 2.226
H 0.392 -1.462 1.219
H -0.059 -0.150 -1.838
H -0.906 -2.419 -2.137
H -2.289 -1.343 -1.926
H -1.760 -2.372 -0.596

Product (Å), at -41.9 kcal/mol:
C -2.211 -0.103 0.935
C -1.354 0.439 -0.195
O -0.605 1.569 0.247
C 1.905 0.266 0.587
C 2.731 0.794 -0.593
Si 0.681 1.496 1.259
P 0.991 -1.274 0.081
C -0.452 -0.595 -0.879
C -1.267 -1.767 -1.425
H -2.804 0.708 1.352
H -2.890 -0.873 0.572
H -1.604 -0.527 1.734
H -2.024 0.828 -0.967
H 3.371 1.618 -0.279
H 2.088 1.169 -1.390
H 3.363 0.013 -1.017
H 0.290 1.071 2.622
H 1.214 2.870 1.299
H 2.577 -0.057 1.388
H 0.315 -1.509 1.304
H 0.011 -0.082 -1.728
H -0.666 -2.378 -2.095
H -2.138 -1.408 -1.978
H -1.626 -2.412 -0.622

Changing bonds at start, saddle and product (Å; atoms numbered as listed): O3–C4 1.45, 2.32, 2.85; Si6–H19 1.48, 1.63, 2.45; O3–Si6 2.68, 1.78, 1.64; C4–H19 2.77, 2.19, 1.09